[1,3] hydrogen shift, calculated (gas phase, electronic energies; closed-shell steps only; machine-learned potential)

reaction energy, barrier in kJ/mol
N[C@H]1[OH+][BH2-][C@H]1CCl | [NH3+][C@H]1O[BH2-][C@H]1CCl | 52 ± 2 | 131 ± 2
CCO/N=C(/N)S | CCONC(=N)S | 35 ± 2 | 207 ± 2
C=C(P)O/C(S)=C\CO | C=C(P)OC(=S)CCO | -57 ± 3 | 207 ± 3
C=C1NC=CC(C)N1C | CC1=NC=CC(C)N1C | -43 ± 3 | 221 ± 3
CCC(C)=C=C(C)C(=O)Cl | C/C=C(C)/C=C(/C)C(=O)Cl | -30 ± 3 | 266 ± 3
CC=C=CN=O | C=C/C=C/N=O | -64 ± 9 | 291 ± 2